Easiest reactions found, calculated (gas phase, no zero-point energy; relative to the pair in contact; products in contact)

**CC#[O+].COCC=C=O**

| product | reaction energy (eV) | barrier (eV) |
|---|---|---|
| C=C=O.COCCC#[O+] | -0.10 ± 0.02 | 0.51 ± 0.02 |
| C[OH+]CC#COC(C)=O | +0.35 ± 0.02 | 1.63 ± 0.02 |
| C=C=O.COCC=C=[OH+] | +1.20 ± 0.02 | 1.71 ± 0.02 |

**CSC=C=O.[C-]#N**

| product | reaction energy (eV) | barrier (eV) |
|---|---|---|
| C#N.CSC#C[O-] | +0.13 ± 0.02 | 0.33 ± 0.02 |
| C#N.[CH2-]SC=C=O | +1.22 ± 0.02 | 1.27 ± 0.02 |

**O=C=COc1ccccc1.[Cl-]**

| product | reaction energy (eV) | barrier (eV) |
|---|---|---|
| Clc1ccccc1.O=C=C[O-] | +1.44 ± 0.04 | 2.14 ± 0.04 |

**CN(C)/C=C/S(C)=O.C[O-]**

| product | reaction energy (eV) | barrier (eV) |
|---|---|---|
| CN(C)C=C=S(C)[O-].CO | -0.06 ± 0.03 | 0.11 ± 0.03 |
| C=S([O-])/C=C/N(C)C.CO | +0.26 ± 0.03 | 0.46 ± 0.03 |

**C=C/C=C/N(C)C.[OH-]**

| product | reaction energy (eV) | barrier (eV) |
|---|---|---|
| C=C/C=[C-]/N(C)C.O | +0.29 ± 0.03 | 0.35 ± 0.02 |

**C=C=O.O=N[O-]**

| product | reaction energy (eV) | barrier (eV) |
|---|---|---|
| C=C([O-])ON=O | -0.15 ± 0.02 | 0.11 ± 0.02 |
| C#C[O-].O=NO | +0.46 ± 0.02 | 0.82 ± 0.02 |